Computed reactions, easiest found (gas phase, electronic energies; reactants and products apart; closed-shell steps only; from a machine-learned potential)

reaction, reaction energy, barrier (kcal/mol)
CC1CC=NCS1 >> C=CN=C.CC=S  43.2 ± 0.5  52.9 ± 0.5
CC1CC=NCS1 >> C=N[C@@H]1C[C@@H](C)S1  16.5 ± 0.5  58.5 ± 0.6
CC1CC=NCS1 >> C=N/C=C\C(C)S  18.4 ± 0.5  64.6 ± 0.5
CC1CC=NCS1 >> C=NCCC(C)=S  17.1 ± 0.5  70.3 ± 0.5
CC1CC=NCS1 >> C=CC/C=N\CS  25.0 ± 0.5  76.8 ± 0.5
CC1CC=NCS1 >> CCC/C=N\C=S  12.9 ± 0.5  78.6 ± 2.1
CON1CP1F.O=C=NC(O)Cl >> CON1CC(=O)N(C(O)Cl)P1F  -52.2 ± 0.8  40.5 ± 0.8
C=C/C=N/CP.N=C1NC1(N)Br >> NC1(Br)N=C1NCC/C=N/CP  -27.0 ± 0.8  29.5 ± 0.8
C=C/C=N/CP.N=C1NC1(N)Br >> C[C@@H](/C=N/CP)N1C(=N)[C@@]1(N)Br  -23.4 ± 0.8  50.4 ± 0.8
O=C1CC=N/C1=C(/O)F >> O=C(F)C1=C(O)CC=N1  -8.1 ± 0.6  2.1 ± 0.6
O=C1CC=N/C1=C(/O)F >> F.O=C=C1N=CCC1=O  17.7 ± 0.6  60.5 ± 0.6
O=C1CC=N/C1=C(/O)F >> OC1=CC=N/C1=C(/O)F  9.4 ± 0.6  82.3 ± 0.6
CC1(C#CCl)CC(=O)O1 >> C=C(C)C#CCl.O=C=O  -14.5 ± 0.6  36.1 ± 0.6
CC1(C#CCl)CC(=O)O1 >> C=C=O.CC(=O)C#CCl  27.6 ± 0.6  54.1 ± 0.6
N=CC(=O)C(O)C1C=C1 >> N=C/C(=C\O)OC1C=C1  9.7 ± 0.6  40.0 ± 0.7
N=CC(=O)C(O)C1C=C1 >> [O-]C1=C[NH+]=CC=CC1O  -41.2 ± 0.6  44.7 ± 0.6
N=CC(=O)C(O)C1C=C1 >> C1=CC=1.N=C/C(O)=C\O  51.4 ± 0.6  59.8 ± 0.6
N=CC(=O)C(O)C1C=C1 >> N=C/C(O)=C(\O)C1C=C1  -1.1 ± 0.6  72.2 ± 0.6
O=C1NC[C@@H]2[C@@H](Cl)P1N2O >> OC1=NC[C@@H]2[C@@H](Cl)P1N2O  9.6 ± 0.7  45.2 ± 0.7
O=C1NC[C@@H]2[C@@H](Cl)P1N2O >> O=C1NC[C@@H]2[C@@H](Cl)P(O)N12  -64.1 ± 0.7  48.2 ± 0.8
O=C1NC[C@@H]2[C@@H](Cl)P1N2O >> O=C1NCC2C(Cl)P1[NH+]2[O-]  18.3 ± 0.7  48.8 ± 0.7
O=C1NC[C@@H]2[C@@H](Cl)P1N2O >> O=C(NC/C=N/O)/P=C/Cl  11.7 ± 0.7  63.5 ± 0.8
O=C1NC[C@@H]2[C@@H](Cl)P1N2O >> O.O=C1NCC23N=P12C3Cl  5.0 ± 0.7  75.2 ± 0.7
C[C@@H]1[C@@H](CCN)CSN1C >> CN[C@H](C)[C@H](C=S)CCN  7.4 ± 0.7  64.9 ± 0.7
COSC(C)(C)OC(C)C >> C=C(C)OC(C)C.COS  26.2 ± 0.7  52.9 ± 0.7
COSC(C)(C)OC(C)C >> C=CC.COSC(C)(C)O  16.1 ± 0.7  65.1 ± 0.7
C=C(F)C1SC1(C)C >> CC1(C)C=C(F)CS1  -12.4 ± 0.6  49.7 ± 2.1
C=C(F)C1SC1(C)C >> C=C(F)C(S)=C(C)C  3.7 ± 0.6  54.9 ± 2.1
C=C(F)C1SC1(C)C >> C=C(C)C(S)C(=C)F  7.3 ± 0.6  56.2 ± 0.6
C=C(F)C1SC1(C)C >> C=C(C)S/C=C(/C)F  5.2 ± 0.6  59.9 ± 0.6
C=C(F)C1SC1(C)C >> C#CC1SC1(C)C.F  27.6 ± 0.6  73.1 ± 0.6
C=C(F)C1SC1(C)C >> C=C=C1SC1(C)C.F  32.7 ± 0.6  82.2 ± 0.6
CC1=C(N)C(=O)NC1 >> CC1=C(N)C(O)=NC1  13.4 ± 0.6  54.9 ± 0.6
CC1=C(N)C(=O)NC1 >> CC1CN=C([O-])C1=[NH2+]  35.5 ± 0.6  87.0 ± 0.6
CC1=C(N)C(=O)NC1 >> C/C(=C\N)CN=C=O  20.0 ± 0.6  88.5 ± 0.6
CC1=C(N)C(=O)NC1 >> Cc1c[nH]c(O)c1N  16.1 ± 0.6  106.2 ± 0.6
C=C(N)/C(C)=C(/C)CCO >> CC1=C(N)CC1(C)CCO  6.2 ± 0.7  43.9 ± 0.7
C=C(N)/C(C)=C(/C)CCO >> C=C(C)C(C)C(=C)N.C=O  20.5 ± 0.7  44.1 ± 0.7
C=C(N)/C(C)=C(/C)CCO >> CC1=C(C)C(N)COCC1  -0.1 ± 0.7  87.8 ± 0.7